Calculated barriers for different R in [R]CS with boron trifluoride (gas phase, no zero-point energy; reactants and products apart; lowest routes found; from a machine-learned potential, ±2 kJ/mol)

R = formyl: FB(F)F.O=CCS → F.O=CCSB(F)F

barrier, reaction energy (kJ/mol)
R = methyl, 125, +72
R = cyclopropyl, 125, +74
R = propargyl, 128, +76
R = fluoromethyl, 134, +76
R = acetyl, 137, +83
R = bromo, 137, +80
R = formyl, 139, +81
R = carbamoyl, 140, +82
R = fluoro, 142, +81